Isomers, calculated energies in kJ/mol (gas phase, no zero-point energy; best shapes found; from a machine-learned potential, ±2 kJ/mol)

COC(=O)c1cn[nH]n1  0
COC(=O)c1cnn[nH]1  8
COC(=O)C1C=NN=N1  135

CCCC(=O)N=[N+]=[N-]  0
CCCc1nnno1  53
CCC/N=N\N=C=O  72
CC/C=C(\O)N=[N+]=[N-]  86

C=CCCC(=O)N=[N+]=[N-]  0
CC1CC=C(N=[N+]=[N-])O1  32
C=CCCc1nnno1  55
O=C1CCC2CN2N=N1  152

C#CCn1nccn1  0
C=C=Cn1ccnn1  6
C#CCn1ccnn1  17
C#CCC1C=NN=N1  92
C=C=CC1C=NN=N1  94
C#C/C=[N+]1/CC=N[N-]1  187
C1=CC2CN(C=1)N=N2  255

C[C@H]1CN=C[C@H](Cl)N1  0
C=CNC(Cl)CN=C  86
C=NCC(Cl)/N=C\C  94
CC1CN=C[C-](Cl)[NH2+]1  195

C=C(Cl)/N=C(\C)N  0
CC1=NC(N)(Cl)C1  36
CC1(N)CC(Cl)=N1  41

[N-]=[N+]=NC(=O)CCl  0
ClCc1nnno1  58
O=C=N/N=N\CCl  70

CC(C)(O[SiH3])C1CC1  0
CC1(C)OCCC1[SiH3]  32
C=CC([SiH3])C(C)(C)O  72
CC(C)=C([SiH3])CCO  79
C=C(C)C([SiH3])CCO  86

N=NN1[SiH2]CC1=O  0
[N-]=[N+]=NC(=O)C[SiH3]  7
[SiH3]Cc1nnno1  65
[N-]=[N+]=N/C(O)=C/[SiH3]  81

N#CCC1=CC=CC1  0
N#CCC1C=CC=C1  7
N#C[C@H]1[C@H]2C=CC[C@@H]12  41
C=C=NC1C=CC=C1  150